[R]C=CC=O with hydroxyborane (addition): calculated barriers against R (electronic energies, gas phase; relative to separate molecules; lowest routes found)

R = 4-chlorophenyl: BO.O=C/C=C/c1ccc(Cl)cc1 → OBOC/C=C/c1ccc(Cl)cc1

barrier, reaction energy (eV)
- formyl  0.59 ± 0.02  -2.29 ± 0.02
- H  0.59 ± 0.02  -2.19 ± 0.02
- carbamoyl  0.60 ± 0.03  -2.21 ± 0.03
- 4-chlorophenyl  0.65 ± 0.04  -2.14 ± 0.04
- methoxycarbonyl  0.73 ± 0.03  -2.27 ± 0.03